Calculated start, saddle point and product (gas phase, no zero-point energy; from a machine-learned potential, ±2 kJ/mol)

N#CC#CC1COC1 → C=C(C#CC#N)CO

Reactant (Å):
N 3.30 -2.26 -2.39
C 2.52 -1.77 -1.68
C 1.59 -1.19 -0.85
C 0.77 -0.68 -0.12
C -0.22 -0.04 0.71
C -1.70 -0.10 0.25
O -1.84 1.32 0.42
C -0.42 1.49 0.56
H -0.10 -0.34 1.75
H -2.38 -0.67 0.88
H -1.81 -0.40 -0.79
H 0.03 1.89 -0.35
H -0.16 2.10 1.42

Transition state (Å), 327 kJ/mol above it:
N 3.75 -2.81 -1.42
C 2.86 -2.17 -1.02
C 1.81 -1.42 -0.57
C 0.88 -0.75 -0.16
C -0.19 -0.00 0.38
C -1.65 -0.09 0.02
O -1.76 1.15 0.91
C -0.38 1.50 0.33
H -1.09 0.49 1.59
H -2.27 -0.90 0.39
H -1.95 0.25 -0.97
H -0.60 1.95 -0.64
H 0.17 2.16 0.99

Product (Å), at -53 kJ/mol:
N 3.16 -2.83 1.64
C 2.43 -2.07 1.16
C 1.55 -1.18 0.59
C 0.80 -0.38 0.08
C -0.17 0.51 -0.48
C -1.61 0.13 -0.26
O -1.95 0.07 1.11
C 0.21 1.60 -1.16
H -1.50 -0.67 1.50
H -1.82 -0.82 -0.76
H -2.25 0.89 -0.71
H -0.53 2.26 -1.58
H 1.25 1.84 -1.31

Changing bonds at start, saddle and product (Å; atoms numbered as listed): C5–H9 1.09, 1.60, 2.67; O7–C8 1.44, 1.54, 3.49; O7–H9 2.74, 1.16, 0.96